Calculated reactions (gas phase, no zero-point energy; products apart; closed-shell steps only; machine-learned potential)

reactant: CS/[C:2](=C/[CH3:1])C[CH:3]=[O:4]
product: CS[C@@:2]1(C=[CH2:1])C[C@@H:3]1[OH:4]
bonds: broken C1–H5; formed C2–C3, O4–H5
reaction energy: +19 ± 1 kcal/mol
barrier: 42 ± 1 kcal/mol

reactant: C/C=C(/SC)[CH2:1]C=[O:2]
product: C/C=C(SC)\[CH:1]=C/[OH:2]
bonds: broken C1–H3; formed O2–H3
reaction energy: +2 ± 1 kcal/mol
barrier: 61 ± 1 kcal/mol

reactant: CS/C(=C/[CH3:1])[CH2:2][CH:3]=O
product: CSC(C=[CH2:1])=[CH2:2].O=[CH2:3]
bonds: broken C1–H4, C2–C3; formed C3–H4
reaction energy: +30 ± 1 kcal/mol
barrier: 63 ± 1 kcal/mol

reactant: CS/[C:2](=[CH:1]/C)[CH2:3]C=[O:4]
product: CS[C@H:2]1[C@H:1](C)[O:4]C=[CH:3]1
bonds: broken C3–H5; formed C1–O4, C2–H5
reaction energy: -3 ± 1 kcal/mol
barrier: 67 ± 1 kcal/mol

reactant: C/C=C(/SC)[CH2:1]C=[O:2]
product: C/C=C(SC)\[CH:1]=C\[OH:2]
bonds: broken C1–H3; formed O2–H3
reaction energy: +6 ± 1 kcal/mol
barrier: 69 ± 1 kcal/mol

reactant: C/C=C(\C[CH:1]=[O:2])S[CH3:3]
product: C/C=C1\C[CH:1]([OH:2])[CH2:3]S1
bonds: broken C3–H4; formed C1–C3, O2–H4
reaction energy: -12 ± 1 kcal/mol
barrier: 79 ± 1 kcal/mol

---

reactant: CN(P)/C=[C:3](/[O:2]C#[C:1]C)[CH2:4]C
product: CN(P)C=[C:3]=[CH:4]C.C[CH:1]=C=[O:2]
bonds: broken O2–C3, C4–H5; formed C1–H5
reaction energy: -2 ± 1 kcal/mol
barrier: 46 ± 1 kcal/mol

---

reactant: C1=C2[CH2:1][CH:2]2[NH:3][O:4]1
product: C(C(=[CH2:1])[CH:2]=[NH:3])=[O:4]
bonds: broken C1–C2, N3–O4
reaction energy: -84 ± 1 kcal/mol
barrier: 7 ± 1 kcal/mol

---

reactant: CC/[C:1](OC)=C(\N)[O:2][CH2:3]OC
product: CC[C:1](OC)(C(N)=[O:2])[CH2:3]OC
bonds: broken O2–C3; formed C1–C3
reaction energy: -33 ± 1 kcal/mol
barrier: 56 ± 1 kcal/mol

reactant: COCO/C(N)=[C:2](/[CH2:1]C)[O:3]C
product: COCOC(N)=[C:2]=[CH:1]C.C[OH:3]
bonds: broken C1–H4, C2–O3; formed O3–H4
reaction energy: +28 ± 1 kcal/mol
barrier: 83 ± 1 kcal/mol

---

reactant: FC[C:1]#C/N=C1/[CH2:2][C:3]1=[S:4]
product: FC[C:1]1=C=NC(=[CH2:2])[C:3][S:4]1
bonds: broken C2–C3; formed C1–S4
reaction energy: -5 ± 1 kcal/mol
barrier: 14 ± 1 kcal/mol

reactant: FC[C:1]#C/N=C1/CC1=[S:2]
product: FC[C:1]1=C=NC2=C(C2)[S:2]1
bonds: formed C1–S2
reaction energy: +9 ± 1 kcal/mol
barrier: 20 ± 1 kcal/mol

reactant: F[CH2:1]C#C/N=[C:2]1/CC1=S
product: F[CH:1]=C=C=N[CH:2]1CC1=S
bonds: broken C1–H3; formed C2–H3
reaction energy: -8 ± 1 kcal/mol
barrier: 69 ± 1 kcal/mol

---

reactant: CC[C:2](C(C)C[BH2:1])=[CH2:3]
product: CC[C@@:2]1([CH3:3])[C@@H](C)C[BH:1]1
bonds: broken B1–H4; formed B1–C2, C3–H4
reaction energy: -1 ± 1 kcal/mol
barrier: 17 ± 1 kcal/mol

reactant: BCC(C)[C:1](C[CH3:3])=[CH2:2]
product: BCC(C)[C:1]1([CH3:2])C[CH2:3]1
bonds: broken C3–H4; formed C1–C3, C2–H4
reaction energy: +6 ± 1 kcal/mol
barrier: 85 ± 2 kcal/mol